Isomers, calculated energies in eV (gas phase, no zero-point energy; best shapes found)

N[C@H]1C=NC2=CNC[C@]21O  0.00
N/C=C/[N-]C1=C(O)C[NH+]=C1  1.41 ± 0.09
N[C@H]1CN=C2C=[NH+]C[C@]21[O-]  1.83 ± 0.09

CC1=C2C=CB[C@H](C[C@H]1N)O2  0.00
CC1C2=[O+]C3[BH-](C=C2)C3C1N  0.94 ± 0.04
C=C1C2=[O+][C@H]([BH2-]C=C2)C[C@H]1N  1.60 ± 0.03

C=N[C@@H](O)S[C@@H](C)CO  0.00
C[C@H]1CON(C)[C@@H](O)S1  0.95 ± 0.03
C=CCON(C)C(O)S  1.85 ± 0.03

C[C@@](F)(Cl)[C@H]1CCS[C@@]1(C)N  0.00
C/C(N)=C(/CCS)C(C)(F)Cl  0.69 ± 0.03
C=C([C@](C)(F)Cl)[C@](C)(N)SC  1.03 ± 0.03

CO[C@](N)(CO)NC[C@H](O)Cl  0.00
CON(C[C@H](O)Cl)[C@H](N)CO  1.64 ± 0.03
CO[NH+](C[C-](O)Cl)C(N)CO  4.29 ± 0.03

C[C@H]1C(=O)OC(=O)[C@H]1N  0.00
C[C@H]1C(=O)N[C@@H]1C(=O)O  0.32 ± 0.03
C[C@H]1C(O)=N[C@@H]1C(=O)O  1.03 ± 0.03
C[C@H]1C(=O)N2[C@@H]1C2(O)O  2.29 ± 0.03